Computed reactant, transition state and product (electronic energies, gas phase; ±2 kJ/mol)

C[C@@H]1C[C@@](S)(ON)C1 → CC1CC(=S)C1.NO

19
reactant, positions in Å
C -2.031 -0.966 -1.202
C -0.741 -0.845 -0.424
C -0.693 0.203 0.717
C 0.702 0.623 0.218
S 0.996 2.417 0.188
O 1.746 -0.073 0.856
N 1.761 0.275 2.254
C 0.436 -0.106 -1.108
H -1.914 -1.628 -2.062
H -2.347 0.012 -1.569
H -2.831 -1.365 -0.578
H -0.418 -1.819 -0.057
H -0.720 -0.146 1.744
H -1.431 0.991 0.569
H 2.053 2.357 -0.634
H 2.368 1.092 2.303
H 2.289 -0.494 2.651
H 0.087 0.581 -1.876
H 1.273 -0.695 -1.478

19
transition state, 171 kJ/mol above the reactant
C -0.735 -0.153 -2.511
C -0.507 0.201 -1.060
C 0.912 0.003 -0.474
C 0.271 -0.557 0.792
S 0.954 -1.656 2.001
O -0.070 0.625 1.806
N 1.056 1.529 1.913
C -1.031 -0.777 0.020
H -0.198 0.529 -3.171
H -0.385 -1.166 -2.716
H -1.793 -0.104 -2.768
H -0.855 1.212 -0.846
H 1.570 0.860 -0.368
H 1.437 -0.812 -0.972
H 0.139 -0.222 2.556
H 0.770 2.129 2.680
H 1.802 0.923 2.273
H -1.955 -0.552 0.548
H -1.055 -1.804 -0.342

19
product, 57 kJ/mol relative to the reactant
C -0.771 -0.209 -2.470
C -0.455 -0.038 -1.002
C 1.013 -0.266 -0.553
C 0.485 -1.106 0.589
S 1.103 -1.609 1.994
O -0.349 1.544 1.868
N 1.018 1.944 2.025
C -0.889 -1.175 -0.039
H -0.284 0.562 -3.068
H -0.423 -1.180 -2.827
H -1.843 -0.148 -2.652
H -0.805 0.921 -0.623
H 1.620 0.594 -0.282
H 1.564 -0.894 -1.259
H -0.530 0.892 2.552
H 1.071 2.433 2.913
H 1.558 1.088 2.128
H -1.734 -1.019 0.629
H -1.017 -2.125 -0.564

Changing bonds at start, saddle and product (Å; atoms numbered as listed): C4–O6 1.41, 1.59, 3.06; S5–H15 1.34, 1.74, 3.04; O6–H15 2.87, 1.15, 0.96


C=NC(=C)C(C)(C)CC → C=C(C)CC.C=C=NC

24
reactant, positions in Å
C 2.745 -1.796 -0.145
N 1.785 -1.361 0.563
C 0.532 -1.169 -0.068
C -0.051 -2.178 -0.727
C -0.064 0.209 0.170
C 0.945 1.254 -0.318
C -0.281 0.383 1.678
C -1.393 0.353 -0.582
C -2.071 1.712 -0.452
H 3.700 -1.993 0.330
H 2.648 -1.980 -1.217
H -1.028 -2.083 -1.168
H 0.439 -3.140 -0.788
H 0.581 2.261 -0.123
H 1.122 1.152 -1.391
H 1.897 1.137 0.199
H -0.598 1.401 1.904
H -1.045 -0.306 2.039
H 0.642 0.184 2.218
H -1.221 0.145 -1.640
H -2.080 -0.414 -0.219
H -3.014 1.710 -0.997
H -2.295 1.956 0.585
H -1.460 2.513 -0.863

24
transition state, 274 kJ/mol above the reactant
C 2.670 -0.950 -0.110
N 1.690 -1.599 0.594
C 0.523 -1.612 0.059
C -0.370 -2.448 -0.462
C -0.094 0.348 0.197
C 0.990 1.111 -0.267
C -0.368 0.393 1.687
C -1.326 0.338 -0.690
C -2.000 1.708 -0.740
H 3.620 -0.870 0.407
H 2.762 -1.203 -1.170
H -1.362 -2.154 -0.749
H -0.079 -3.480 -0.597
H 1.523 1.755 0.422
H 1.016 1.412 -1.308
H 2.167 0.174 -0.216
H -0.819 1.347 1.963
H -1.044 -0.407 1.984
H 0.558 0.276 2.247
H -1.054 0.024 -1.698
H -2.044 -0.384 -0.307
H -2.905 1.667 -1.347
H -2.285 2.045 0.256
H -1.335 2.456 -1.169

24
product, 107 kJ/mol relative to the reactant
C 3.521 -1.293 0.548
N 2.177 -1.526 1.065
C 1.311 -2.045 0.380
C 0.318 -2.586 -0.288
C -0.549 0.887 -0.225
C 0.590 1.127 -0.879
C -0.588 0.734 1.267
C -1.857 0.748 -0.953
C -2.876 1.821 -0.572
H 4.233 -1.806 1.189
H 3.636 -1.635 -0.480
H -0.326 -1.956 -0.880
H 0.158 -3.651 -0.252
H 1.530 1.220 -0.352
H 0.608 1.233 -1.956
H 3.729 -0.226 0.604
H -1.153 1.544 1.729
H -1.078 -0.202 1.542
H 0.415 0.727 1.689
H -1.673 0.786 -2.028
H -2.282 -0.235 -0.732
H -3.794 1.702 -1.146
H -3.137 1.765 0.484
H -2.477 2.816 -0.769

Changing bonds at start, saddle and product (Å; atoms numbered as listed): C3–C5 1.52, 2.06, 3.52; C6–H16 1.09, 1.50, 3.73; C1–H16 3.07, 1.24, 1.09